Easiest reactions found, calculated (electronic energies, gas phase; reactants and products apart; machine-learned potential)

From CO[C@H]1S[C@@H]1N.NB/C(N)=C\S

| product | barrier (kJ/mol) | reaction energy (kJ/mol) | kind |
|---|---|---|---|
| COC(S)C=N.N=C(BN)CS | 99 ± 4 | 9 ± 4 |  |

From C/C=N\OOC

| product | barrier (kJ/mol) | reaction energy (kJ/mol) | kind |
|---|---|---|---|
| C=O.CCN=O | 121 ± 2 | -117 ± 2 | loss of formaldehyde |

From C=C=C1C(=O)O/C1=C/C

| product | barrier (kJ/mol) | reaction energy (kJ/mol) | kind |
|---|---|---|---|
| C=CC1=C(C=C)C(=O)O1 | 173 ± 2 | -27 ± 2 | [1,5] hydrogen shift |
| C=C=C=C=CC.O=C=O | 224 ± 2 | 4 ± 2 | retro-[2+2] cycloaddition |
| C=C=C=C=O.CC=C=O | 229 ± 2 | 145 ± 2 | retro-[2+2] cycloaddition |